Calculated reaction energies (electronic energies, gas phase; reactants and products apart; closed-shell steps only; ±0.5 kcal/mol)

From CNC#CN.NNN=O

| product | reaction energy (kcal/mol) |
|---|---|
| CNC=C=N.[NH-]/[NH+]=N/O | +7.4 |
| CNC=C=N.NNN=O | -10.1 |
| CNC#CNN=O.NN | +7.1 |

---

From CCN(C)N(C)[SiH3]

| product | reaction energy (kcal/mol) |
|---|---|
| CCN(C)[SiH2]NC | -47.4 |
| C=C.CNN(C)[SiH3] | +23.4 |
| C=N[SiH3].CCNC | +0.6 |
| C=NCC.CN[SiH3] | -5.0 |
| C/C=N/C.CN[SiH3] | -9.1 |
| C/C=N\C.CN[SiH3] | -5.5 |